Calculated start, saddle point and product (gas phase, electronic energies; machine-learned potential, ±0.8 kcal/mol)

CP(C)C/C(=N/O)OC(F)(F)F → CP(C)CC#[N+][O-].OC(F)(F)F

Start (Å)
C -0.040 -1.283 -0.366
C 0.113 0.160 -0.680
N -1.069 -1.932 -0.738
O -1.154 -3.248 -0.336
O 0.873 -1.921 0.478
C 2.200 -1.764 0.252
F 2.831 -2.709 0.923
F 2.499 -1.878 -1.039
F 2.649 -0.585 0.666
P -0.299 1.229 0.792
C 0.016 2.853 -0.001
C -2.126 1.164 0.654
H 1.132 0.387 -0.992
H -0.560 0.384 -1.508
H -0.362 -3.447 0.184
H -0.350 3.642 0.655
H 1.088 2.997 -0.131
H -0.478 2.941 -0.969
H -2.564 1.803 1.419
H -2.467 0.144 0.829
H -2.474 1.487 -0.328

Saddle point (Å), 38.5 kcal/mol above the start
C -0.329 -1.055 -0.248
C 0.082 0.317 -0.393
N -1.006 -2.020 -0.231
O -0.801 -3.278 0.089
O 1.329 -2.285 0.676
C 2.352 -2.231 -0.093
F 3.247 -3.219 0.089
F 2.034 -2.272 -1.429
F 3.052 -1.067 0.047
P -0.650 1.414 0.939
C -0.164 3.004 0.168
C -2.404 1.334 0.409
H 1.170 0.315 -0.287
H -0.169 0.651 -1.403
H 0.216 -3.158 0.382
H -0.613 3.816 0.739
H 0.918 3.121 0.216
H -0.492 3.079 -0.870
H -2.974 2.054 0.996
H -2.809 0.345 0.620
H -2.532 1.560 -0.651

Product (Å), +8.5 kcal/mol from the start
C -0.266 -0.590 -0.144
C 0.112 0.776 -0.471
N -0.588 -1.646 0.190
O -0.917 -2.783 0.524
O 1.381 -4.223 0.782
C 2.271 -3.517 0.103
F 3.453 -4.106 0.171
F 1.950 -3.378 -1.195
F 2.412 -2.261 0.574
P -0.618 1.981 0.755
C -0.214 3.513 -0.169
C -2.379 1.793 0.281
H 1.199 0.856 -0.437
H -0.222 1.012 -1.484
H 0.508 -3.781 0.715
H -0.684 4.358 0.330
H 0.863 3.676 -0.156
H -0.561 3.476 -1.204
H -2.960 2.569 0.777
H -2.753 0.828 0.621
H -2.526 1.877 -0.798

Bond lengths, start to saddle to product (Å; atoms in order): C1–O5 1.40, 2.26, 4.10; O4–H15 0.97, 1.07, 1.75; O5–H15 1.99, 1.44, 0.98